Easiest reactions found, calculated (electronic energies, gas phase; reactants and products apart; closed-shell steps only; from a machine-learned potential)

C=C1CCCC1SC

| product | barrier (kcal/mol) | reaction energy (kcal/mol) |
|---|---|---|
| C=S.CC1=CCCC1 | 41.3 ± 0.6 | 24.6 ± 0.6 |
| C=C1C=CCC1.CS | 60.0 ± 2.1 | 19.1 ± 0.6 |
| C=CC/C(C)=C\SC | 82.6 ± 2.1 | 15.1 ± 0.6 |
| C=CC(SC)C(=C)C | 84.0 ± 2.1 | 16.6 ± 0.6 |

CC1(C(=S)Cl)CCO1

| product | barrier (kcal/mol) | reaction energy (kcal/mol) |
|---|---|---|
| C=C(C)C(=S)Cl.C=O | 47.9 ± 2.1 | 9.6 ± 0.6 |
| CC1=C(Cl)SOCC1 | 50.8 ± 2.1 | -7.5 ± 0.6 |
| C[C@@]1(CC=O)S[C@H]1Cl | 53.8 ± 0.6 | -15.5 ± 0.6 |
| C=C(CCO)C(=S)Cl | 65.5 ± 0.6 | -7.3 ± 0.6 |
| C=C.CC(=O)C(=S)Cl | 67.4 ± 0.6 | 7.7 ± 0.6 |
| CC(=C=S)OCCCl | 79.9 ± 0.6 | 8.7 ± 0.6 |
| C[C@@]12OC[C@@H]1[C@@]2(S)Cl | 92.2 ± 0.6 | 18.7 ± 0.6 |

COC1(OC)CCCO1

| product | barrier (kcal/mol) | reaction energy (kcal/mol) |
|---|---|---|
| COC(=CCCO)OC | 71.3 ± 0.4 | 19.3 ± 0.4 |
| CO.COC1=CCCO1 | 71.9 ± 0.4 | 25.8 ± 0.4 |
| COC.O=C1CCCO1 | 73.5 ± 0.4 | 0.0 ± 0.4 |
| COCCCC(=O)OC | 75.8 ± 0.4 | -9.7 ± 0.4 |
| COC(CCC=O)OC | 80.6 ± 0.4 | 8.7 ± 0.4 |
| C=CCC(O)(OC)OC | 84.6 ± 0.4 | 8.6 ± 0.4 |

C1=CPOC1.O=NC1(Br)C=N1

| product | barrier (kcal/mol) | reaction energy (kcal/mol) |
|---|---|---|
| Br[C@@]1(NO[C@@H]2C=POC2)C=N1 | 8.8 ± 0.8 | -27.2 ± 0.8 |
| O=N[C@@]1(Br)N[C@H]1[C@@H]1C=COP1 | 34.1 ± 0.8 | -32.6 ± 0.8 |

C=C(O)B(C)/C=N/C

| product | barrier (kcal/mol) | reaction energy (kcal/mol) |
|---|---|---|
| C/N=C/B(C)C(C)=O | 65.0 ± 0.6 | 1.6 ± 0.6 |
| C#CB(C)/C=N/C.O | 82.0 ± 0.6 | 30.2 ± 0.6 |

CC(=O)/C=C\S.O=C(Br)P1CN1

| product | barrier (kcal/mol) | reaction energy (kcal/mol) |
|---|---|---|
| CC(=O)[C@@H](C(=O)P1CN1)[C@H](S)Br | 21.9 ± 0.8 | -9.7 ± 0.8 |
| C/C(O)=C/C(S)N1CP1C(=O)Br | 25.6 ± 0.8 | -7.6 ± 0.8 |
| CC(=O)[C@@H](C=S)[C@@](O)(Br)P1CN1 | 27.9 ± 0.9 | -4.6 ± 0.8 |
| C=C(/C=C\S)OC(O)(Br)P1CN1 | 39.8 ± 0.8 | 13.6 ± 0.8 |